[R]CBr with cyanide (substitution at carbon): calculated barriers for 20 substituents R (electronic energies, gas phase; relative to the pair in contact; products in contact; lowest routes found; from a machine-learned potential, ±0.6 kcal/mol)

R = methyl: CCBr.[C-]#N → CCC#N.[Br-]

R,barrier / kcal/mol,reaction energy / kcal/mol
methoxycarbonyl,6,-43
trimethylsilyl,6,-46
H,6,-45
methoxy,7,-36
propynyl,8,-43
isopropenyl,8,-43
4-fluorophenyl,9,-39
4-(trifluoromethyl)phenyl,10,-43
trifluoromethoxy,10,-40
4-chlorophenyl,10,-38
methyl,10,-43
acetoxy,12,-38
propargyl,12,-44
bromo,12,-44
aminomethyl,13,-43
cyanomethyl,13,-43
benzyl,13,-42
cyclopropyl,13,-42
methylthio,13,-42
carbamoyl,18,-43